Loss of ammonia, calculated (gas phase, no zero-point energy; products apart; closed-shell steps only)

barrier, reaction energy in kcal/mol
NCCOC(S)Cl>>C=COC(S)Cl.N  69 ± 1  16 ± 1
NCC(=O)S>>N.S=C1CO1  46 ± 1  43 ± 1
C[C@H](CON)[C@@](C)(S)C=O>>C[C@@H]1COS[C@@]1(C)C=O.N  56 ± 2  -23 ± 1
CC(ON)C(=N)O>>CC(=O)C(=N)O.N  66 ± 1  -36 ± 1
C[SiH](O)SN>>C[SiH]1OS1.N  66 ± 1  43 ± 1
BCCC(N)(N)CCCC>>BCCC(=N)CCCC.N  59 ± 1  12 ± 1
CC(N)N(OCCl)C(C)(N)N>>CC(=N)N(OCCl)C(C)N.N  48 ± 1  6 ± 1
CC(C)[C@H](C)[C@@](C)(N)O>>CC(=O)C(C)C(C)C.N  40 ± 1  4 ± 1
C[C@H]([C@@H](F)Cl)N(C)N>>C/N=C(/C)C(F)Cl.N  70 ± 1  -9 ± 1
C#CC[C@H](N)[C@H](C)N>>C#CCC(N)C=C.N  69 ± 1  19 ± 1